Calculated barriers (electronic energies, gas phase; relative to separate molecules; from a machine-learned potential)

C=C=C1NC1=O.O=C1NC1C=S
- C=C=C1N=C1O[C@@]1(O)N[C@@H]1C=S: activation energy 23.9 ± 0.8 kcal/mol
- C=C[C@@]1(OC2=N[C@@H]2C=S)NC1=O: activation energy 30.1 ± 0.9 kcal/mol
- O=C1N/C1=C\CS/C=C1/NC1=O: activation energy 46.7 ± 2.2 kcal/mol


C#C[C@@H](Cl)P1C[C@]1(C)S
- CC12CP1/C(=C\Cl)CS2: activation energy 47.1 ± 2.1 kcal/mol
- C#CC(Cl)PCC(C)=S: activation energy 47.4 ± 2.1 kcal/mol
- CC1(S)CP1C=C=CCl: activation energy 56.3 ± 2.1 kcal/mol
- C#CC(Cl)P(C)C(C)=S: activation energy 61.3 ± 0.6 kcal/mol
- C#CC(Cl)P1CC1=C.S: activation energy 80.1 ± 0.6 kcal/mol


CC(O)([SiH3])C(=O)C=S
- CC(=O)[SiH3].O=C=CS: activation energy 38.2 ± 0.6 kcal/mol
- C[C@@]1([SiH3])O[C@H](S)C1=O: activation energy 42.0 ± 0.6 kcal/mol
- C[C@@]1(O)[SiH2][C@]1(O)C=S: activation energy 48.9 ± 0.7 kcal/mol
- CC(=O)[SiH2]C(O)C=S: activation energy 55.0 ± 0.6 kcal/mol
- CC1([SiH3])OSCC1=O: activation energy 58.5 ± 2.2 kcal/mol
- CC(O)([SiH3])C(O)=C=S: activation energy 65.3 ± 2.1 kcal/mol
- C=C([SiH3])C(=O)C=S.O: activation energy 70.1 ± 0.6 kcal/mol
- C.O=C([SiH3])C(=O)C=S: activation energy 96.3 ± 0.6 kcal/mol